Isomers, calculated energies in kcal/mol (electronic energies, gas phase; best shapes found; machine-learned potential, ±0.5 kcal/mol)

CC(=O)COCC(C)(C)C < CC(C)(C)COCCC=O < CC(C)(C)[C@@H]1OC[C@H]1CO < CC(C)(C)COCC1CO1
0, 6, 16, 28